Calculated reactions, lowest barriers found (gas phase, electronic energies; from a machine-learned potential, ±2 kJ/mol)

Start: C=C1N=CC=CC1C
→ C=C1NC=CC=C1C: activation energy 217 kJ/mol, ΔE -49 kJ/mol
→ Cc1cccnc1C: activation energy 256 kJ/mol, ΔE -137 kJ/mol
→ CC1=NC=C[C@@H]2C[C@H]12: activation energy 259 kJ/mol, ΔE 10 kJ/mol
→ C[C@@H]1[C@@H]2C=CN3C[C@@]123: activation energy 294 kJ/mol, ΔE 204 kJ/mol
→ C=C1C(C)=CC2CN12: activation energy 315 kJ/mol, ΔE 68 kJ/mol